Computed reactant, transition state and product (electronic energies, gas phase; ±0.9 kcal/mol)

N#Cc1ccc(CN=C=N)cc1.[Cl-] → N#C[NH-].N#Cc1ccc(CCl)cc1 (substitution at carbon)

20
reactant, positions in Å
C -1.280 1.286 0.964
N -0.633 1.407 2.273
C 0.556 1.355 2.500
N 1.717 1.179 2.884
C -0.659 0.215 0.105
C -0.154 0.543 -1.154
C 0.405 -0.448 -1.954
C 0.468 -1.765 -1.496
C 1.025 -2.794 -2.325
N 1.460 -3.638 -2.989
C -0.021 -2.093 -0.227
C -0.581 -1.103 0.562
H -2.326 1.052 1.154
H -1.217 2.253 0.453
H 2.306 1.998 2.816
H -0.193 1.582 -1.475
H 0.799 -0.203 -2.930
H 0.039 -3.114 0.121
H -0.957 -1.348 1.547
Cl -0.420 3.956 -1.034

20
transition state, 30 kcal/mol above the reactant
C -1.457 1.515 0.761
N -0.297 1.327 2.510
C 0.851 1.013 2.362
N 2.025 0.551 2.218
C -0.733 0.472 0.033
C 0.287 0.808 -0.858
C 0.969 -0.175 -1.556
C 0.641 -1.518 -1.359
C 1.335 -2.539 -2.085
N 1.891 -3.365 -2.679
C -0.365 -1.866 -0.452
C -1.044 -0.874 0.233
H -2.276 1.260 1.399
H -1.126 2.532 0.727
H 2.707 1.287 2.073
H 0.525 1.849 -1.020
H 1.751 0.087 -2.253
H -0.604 -2.907 -0.295
H -1.819 -1.136 0.939
Cl -2.934 1.997 -0.904

20
product, +16 kcal/mol relative to the reactant
C -1.067 1.850 0.407
N -2.356 0.500 3.029
C -1.646 -0.436 3.183
N -0.886 -1.492 3.188
C -0.238 0.855 -0.353
C 0.304 1.157 -1.604
C 1.115 0.249 -2.266
C 1.391 -0.987 -1.674
C 2.224 -1.929 -2.362
N 2.907 -2.677 -2.925
C 0.853 -1.298 -0.424
C 0.041 -0.382 0.234
H -1.663 1.380 1.191
H -0.435 2.609 0.863
H -0.334 -1.525 4.037
H 0.074 2.106 -2.068
H 1.532 0.483 -3.235
H 1.060 -2.253 0.036
H -0.356 -0.652 1.209
Cl -2.190 2.758 -0.669

Changing bonds at start, saddle and product (Å; atoms numbered as listed): C1–N2 1.46, 2.11, 3.22; C1–Cl20 3.44, 2.28, 1.80